Isomers, calculated energies in kcal/mol (gas phase, no zero-point energy; best shapes found; machine-learned potential, ±0.5 kcal/mol)

C=C1OC(NO)=CC1(O)O < C=C(O)C(O)(O)C=C=NO < O/N=C1/C[C@@]2(O)[C@@H]1C2(O)O
0, 14, 15

---

CCC1=CC(N)S1 < CC/C=C1/SC1N < CCC#CC(N)S < CCC#CC([NH3+])[S-] < CCC1=[C-]C(S)[NH2+]1
0, 6, 18, 40, 73